Isomers by computed energy, eV (electronic energies, gas phase; best shapes found; ±0.02 eV)

| isomer | energy |
|---|---|
| O=C(O)OCC(F)F | 0.00 |
| O=C(O)OC(F)CF | 0.14 |
| O[C@]1(F)OC[C@@H](F)O1 | 0.42 |
| OC1(O)OCC1(F)F | 1.24 |